Lowest calculated barriers found (gas phase, electronic energies; relative to separate molecules)

reaction, reaction energy, barrier (kcal/mol)
COC(=O)/C=C\Cl.O=[O+][O-]>>COC(=O)[C@@H]1OOO[C@@H]1Cl,-53 ± 1,7 ± 1
COC(=O)/C=C\Cl.O=[O+][O-]>>O=C(/C=C\Cl)OCOOO,-47 ± 1,28 ± 2